Addition, calculated (electronic energies, gas phase; relative to separate molecules; closed-shell steps only)

(reaction energy; kJ/mol)
C=C1BN=CC1.C=CC(N)(Cl)Cl → C=C1CC=NB1CCC(N)(Cl)Cl: -159 ± 4
CC=S.S=CCCOCl → CC(S)S/C=C/COCl: -88 ± 3
CNCOC=S.FCC#CN=S → CN(COC=S)SNC#CCF: -134 ± 9
C=C=C1CC1S.CSC(=S)S → C=C(SC(=S)SC)[C@H]1C[C@@H]1S: -190 ± 3
C/C(O)=C(\C)F.S=C1NCCS1 → C=C(O)[C@](C)(F)[C@@]1(S)NCCS1: -11 ± 4
FC([SiH3])S.O=CC(=S)N=O → O=NC(=S)CO[SiH2]C(F)S: -200 ± 9
CC(=O)Cl.FC1=C(Br)C1 → C=C(Cl)O[C@]1(F)C[C@H]1Br: -108 ± 3
CS(=O)(=O)OCCN.O=CO → CS(=O)(=O)OCCNC(O)O: -4 ± 3
CS(=O)(=O)OCC#N.OO → CS(=O)(O)(OO)OCC#N: +119 ± 3
C/C(Cl)=C(/N)Br.C1=NOCC1 → C[C@H](Cl)[C@](N)(Br)N1C=CCO1: -23 ± 3
BO.COS(C)(=O)=O → BOS(C)(=O)(O)OC: +164 ± 2
CO.COS(C)(=O)=O → COS(C)(=O)(O)OC: +152 ± 2
CS(=O)(=O)OCCl.OO → CS(=O)(O)(OO)OCCl: +128 ± 3
CS(=O)(=O)OC[SiH3].[SiH4] → C[SH](=O)(O[SiH3])OC[SiH3]: +104 ± 2
C#[N+][O-].CS(=O)COS(C)(=O)=O → C=S(=O)(O/C=N\O)OCS(C)=O: +112 ± 4
C=C/C=C/N=N.NSCC=O → C=C=C[C@H](N=N)[C@H](O)CSN: +15 ± 3
CS(=O)(=O)OC[SiH3].O=CO → C=S(=O)(OC[SiH3])OC(O)O: +193 ± 3
COS(C)(=O)=O.O=CO → C=S(=O)(OC)OC(O)O: +203 ± 3
C1=CCC=C1.COS(C)(=O)=O → C=S(=O)(OC)OC1C=CCC1: +148 ± 3
C=CC1CNO1.NCOCl → C[C@H](NCOCl)[C@H]1CNO1: -80 ± 3
C=P.COS(C)(=O)=O → COS(=O)(=O)CCP: -101 ± 2
C#[N+][O-].COS(C)(=O)=O → C=[N+]([O-])OS(=C)(=O)OC: +271 ± 3
C=C(F)/C=N/C.C=NCC1CN1 → C=NC[C@H]1CN1[C@@](C)(F)/C=N/C: -114 ± 4
C=CC(=C)C.CS(=O)(=O)OCS → C=CC(=C)CS(C)(=O)(O)OCS: +250 ± 4
C=CC=C.COS(C)(=O)=O → C=C=CCO[SH](C)(=O)OC: +288 ± 3